[1,3] hydrogen shift: 10 computed examples (electronic energies, gas phase; closed-shell steps only)

(barrier; kcal/mol)
C=C(C(N)=S)C(N)N>>C=C(C(=N)S)C(N)N  40.5 ± 0.6
OC1=CCC2CC=C12>>O=C1CCC2CC=C12  63.7 ± 0.4
C=CC(S)=C=N>>C=CC(=S)C=N  50.3 ± 2.0
N[C@@H]1ONS[C@@H](S)O1>>NC1ON[SH+]C([S-])O1  46.3 ± 0.6
O=C=NCCC=S>>O=C=NC/C=C/S  60.0 ± 0.5
C=C=C=CC(=O)O>>C=C=C=C=C(O)O  70.6 ± 0.3
C#C[C@@](C=O)(SC)[C@H](N)CO>>C#C[C@@](C=O)(SC)[C@H]([NH3+])[CH-]O  70.7 ± 0.8
NCC1(N)CC1>>NCC1([NH3+])[CH-]C1  71.2 ± 0.4
C=C(N)C(SC)C(=N)Cl>>CSC(C(C)=N)C(=N)Cl  68.2 ± 0.6
C=C(Cl)/C=C(\O)CC>>C=C(Cl)CC(=O)CC  62.5 ± 0.6